Computed reactions and their energies (gas phase, electronic energies; products apart; closed-shell steps only; machine-learned potential, ±2 kJ/mol)

From CC1(PN)CC(N)=N1
- C=C(N)/N=C(/C)PN: reaction energy 18 kJ/mol  (ring opening)
- C[C@@]12C[C@@](N)(NP1)N2: reaction energy 40 kJ/mol
- C/C(CC(=N)N)=P\N: reaction energy -44 kJ/mol
- C=C(C)PN.N#CN: reaction energy 60 kJ/mol  (retro-[2+2] cycloaddition)
- C=C(CC(=N)N)PN: reaction energy -16 kJ/mol
- CC(C)(N=C=N)PN: reaction energy -12 kJ/mol

---

From C=C(CCN)C[SiH2]O
- C=C(C)CCN.O=[SiH2]: reaction energy 202 kJ/mol
- C=C(C)C[SiH2]O.C=N: reaction energy 104 kJ/mol
- C=CC(=C)C[SiH2]O.N: reaction energy 59 kJ/mol  (loss of ammonia)
- NCCC1CO[SiH2]C1: reaction energy 6 kJ/mol

---

From OC[C@@H](Br)[C@H]1CO1
- O=CCC(Br)CO: reaction energy -90 kJ/mol
- CC(=O)C(Br)CO: reaction energy -117 kJ/mol